Calculated reactions (gas phase, no zero-point energy; machine-learned potential, ±0.8 kcal/mol)

**CC(O)(O)[C@]1(C)CO[C@@]1(C)Cl**
→ CC(=O)[C@]1(C)CO[C@@]1(C)Cl.O: barrier 42.3 kcal/mol
→ C=C(C)C(C)(O)O.CC(=O)Cl: barrier 64.1 kcal/mol
→ C=C(Cl)C(C)(CO)C(C)(O)O: barrier 71.9 kcal/mol
→ C.C[C@@]1(Cl)OC[C@@]1(C)C(=O)O: barrier 80.7 kcal/mol